Calculated start, saddle point and product (gas phase, no zero-point energy; machine-learned potential, ±2 kJ/mol)

COC(=O)C(Cl)CCC(F)(F)F → COC(=O)/C=C/CC(F)(F)F.Cl (loss of hydrogen chloride)

Reactant (Å):
C -0.57 -2.01 -0.74
C -0.65 -0.57 -0.26
C 0.72 0.05 -0.11
Cl 1.57 0.15 -1.69
C -1.93 -2.64 -0.86
F -2.58 -2.65 0.31
F -1.83 -3.92 -1.27
F -2.71 -2.00 -1.74
C 0.64 1.46 0.44
O -0.37 2.12 0.46
O 1.82 1.87 0.90
C 1.84 3.21 1.39
H -0.10 -2.07 -1.72
H 0.01 -2.62 -0.05
H -1.14 -0.53 0.71
H -1.24 0.04 -0.94
H 1.37 -0.54 0.53
H 1.18 3.31 2.25
H 1.52 3.90 0.61
H 2.87 3.40 1.68

Transition state (Å), 262 kJ/mol above it:
C -0.60 -2.14 -0.43
C -0.58 -0.67 -0.11
C 0.62 0.00 0.05
Cl 0.61 0.89 -2.30
C -1.97 -2.61 -0.84
F -2.86 -2.42 0.14
F -1.96 -3.91 -1.13
F -2.41 -1.95 -1.91
C 0.63 1.38 0.64
O -0.37 1.97 0.93
O 1.88 1.79 0.84
C 1.98 3.12 1.37
H 0.09 -2.37 -1.24
H -0.31 -2.74 0.44
H -1.44 -0.22 0.38
H -0.49 -0.04 -1.21
H 1.58 -0.44 -0.19
H 1.44 3.19 2.31
H 1.56 3.83 0.66
H 3.04 3.29 1.52

Product (Å), at 49 kJ/mol:
C -0.59 -2.34 0.09
C -0.48 -0.93 0.56
C 0.62 -0.19 0.41
Cl -0.13 1.47 -2.66
C -1.68 -2.50 -0.93
F -2.88 -2.16 -0.45
F -1.77 -3.77 -1.36
F -1.46 -1.74 -2.02
C 0.63 1.22 0.86
O -0.29 1.79 1.38
O 1.83 1.78 0.62
C 1.91 3.16 0.98
H 0.34 -2.69 -0.36
H -0.84 -3.01 0.92
H -1.34 -0.48 1.04
H -0.76 0.41 -2.33
H 1.51 -0.57 -0.07
H 1.69 3.29 2.04
H 1.20 3.74 0.40
H 2.93 3.46 0.76

Bond lengths, start to saddle to product (Å; atoms in order): C2–H16 1.09, 1.27, 3.20; C3–Cl4 1.79, 2.51, 3.56; Cl4–H16 2.91, 1.80, 1.28


C[C@@H]1OC[C@@H](NO)O1 → CC(O)OC/C=N\O

Reactant (Å):
C 0.92 2.30 0.25
C 0.28 1.01 -0.15
O -1.10 1.02 0.15
C -1.46 -0.35 0.23
C -0.18 -1.07 0.68
N 0.09 -2.24 -0.11
O 0.34 -1.83 -1.47
O 0.81 -0.06 0.62
H 0.49 3.11 -0.33
H 0.73 2.48 1.31
H 1.99 2.26 0.07
H 0.42 0.78 -1.21
H -2.27 -0.45 0.95
H -1.79 -0.73 -0.74
H -0.24 -1.42 1.71
H 0.98 -2.62 0.19
H -0.26 -2.38 -1.97

Transition state (Å), 250 kJ/mol above it:
C 1.15 2.13 0.16
C 0.42 0.85 -0.12
O -0.94 1.02 0.18
C -1.56 -0.26 0.26
C -0.53 -1.27 0.71
N 0.05 -2.20 -0.10
O -0.23 -1.83 -1.49
O 0.86 -0.20 0.75
H 0.75 2.92 -0.47
H 1.01 2.40 1.21
H 2.21 2.01 -0.05
H 0.54 0.51 -1.15
H -2.36 -0.18 0.99
H -1.96 -0.56 -0.71
H -0.52 -1.57 1.75
H 1.03 -1.27 0.18
H -0.14 -2.68 -1.92

Product (Å), at 7 kJ/mol:
C 1.06 2.31 0.29
C 0.50 1.00 -0.21
O -0.72 0.78 0.47
C -1.44 -0.33 -0.01
C -1.13 -1.58 0.77
N -0.42 -2.58 0.40
O 0.11 -2.39 -0.90
O 1.45 0.01 0.03
H 0.34 3.11 0.14
H 1.26 2.21 1.36
H 1.98 2.54 -0.22
H 0.28 1.05 -1.29
H -2.50 -0.11 0.14
H -1.27 -0.49 -1.07
H -1.52 -1.69 1.77
H 1.19 -0.80 -0.44
H 0.59 -3.21 -1.04

Changing bonds at start, saddle and product (Å; atoms numbered as listed): C5–O8 1.42, 1.75, 3.12; N6–H16 1.01, 1.37, 2.55; O8–H16 2.59, 1.23, 0.96


ClC1=C2NC(CO2)O1 → [O-]/C(Cl)=C1\[NH+]=CCO1 (ring opening)

Reactant (Å):
Cl -1.12 -1.63 -2.21
C -0.45 -1.17 -0.74
C 0.87 -0.75 -0.49
N 0.88 -0.50 0.96
C -0.33 0.23 0.90
C 0.04 1.25 -0.22
O 1.05 0.56 -1.01
O -1.28 -0.81 0.25
H 0.79 -1.35 1.50
H -0.80 0.58 1.80
H -0.82 1.50 -0.83
H 0.49 2.14 0.22

Transition state (Å), 5 kJ/mol above it:
Cl -1.06 -1.74 -2.23
C -0.48 -1.13 -0.77
C 0.90 -0.80 -0.51
N 0.85 -0.52 0.94
C -0.27 0.27 0.93
C 0.04 1.27 -0.19
O 0.99 0.56 -1.02
O -1.33 -0.79 0.14
H 0.82 -1.33 1.54
H -0.79 0.56 1.83
H -0.85 1.55 -0.75
H 0.53 2.15 0.23

Product (Å), at -237 kJ/mol:
Cl -0.59 -1.78 -2.75
C -0.73 -1.74 -0.99
C -0.27 -0.54 -0.41
N -0.21 -0.37 0.91
C 0.34 0.79 1.26
C 0.52 1.55 -0.02
O 0.34 0.51 -1.02
O -1.19 -2.68 -0.36
H -0.54 -1.10 1.53
H 0.42 1.11 2.28
H -0.24 2.33 -0.16
H 1.50 1.99 -0.16

Bond lengths, start to saddle to product (Å; atoms in order): C5–O8 1.55, 1.70, 4.12